Loss of ethylene, calculated (electronic energies, gas phase; products apart; closed-shell steps only; machine-learned potential, ±2 kJ/mol)

(barrier, reaction energy; kJ/mol)
CCSC(=N)CCC#N>>C=C.N#CCCC(N)=S  208  66
CCNC(C)(O)CN>>C=C.CC(N)(O)CN  318  79
CCOSN1OC(=O)C1C>>C=C.CC1C(=O)ON1SO  258  98
CCO[C@H](C)[C@@H](F)S>>C=C.C[C@@H](O)[C@@H](F)S  288  70
CCOC#CO/C=C/OC>>C=C.CO/C=C/OC#CO  276  82
CCn1ccnn1>>C=C.c1c[nH]nn1  366  108